Loss of water, calculated (gas phase, electronic energies; closed-shell steps only; from a machine-learned potential, ±0.6 kcal/mol)

barrier in kcal/mol
- CC1NCN(O)CC1=O → CC1NCN=CC1=O.O: 60.1
- C/C=C/CC(C)(O)F → C=C(F)C/C=C/C.O: 79.1
- C[C@H]1CC[C@H]1[C@@](C)(O)S → CC(=S)[C@@H]1CC[C@@H]1C.O: 41.4
- C=C(C)[C@H](C)[C@H](C)O → C=C(C)/C(C)=C\C.O: 73.1
- CC[C@](N)(O)[C@H](N)O → CCC(=N)C(N)O.O: 54.8
- OCCSNO → C=CSNO.O: 69.6